Computed reactions, easiest found (gas phase, electronic energies; products apart; closed-shell steps only; machine-learned potential)

**CCC[C@@H](C)S[C@@H](O)C(=O)O**
1. CCCC(C)S.O=CC(=O)O; ΔE 74 ± 3 kJ/mol   Ea = 210 ± 3 kJ/mol

* * *

**CCN1C=C(C)SN=C1O**
1. CCN1C=C(C)SNC1=O; ΔE -48 ± 3 kJ/mol   Ea = 139 ± 3 kJ/mol
2. C=C.CC1C=NC(O)=NS1; ΔE 102 ± 3 kJ/mol   Ea = 259 ± 3 kJ/mol

* * *

**CCO/C(O)=C(/C)N**
1. CC(N)=C=O.CCO; ΔE 85 ± 2 kJ/mol   Ea = 196 ± 2 kJ/mol

* * *

**C=C(Br)C(C)(C)C**
1. Br.C#CC(C)(C)C; ΔE 133 ± 2 kJ/mol   Ea = 262 ± 2 kJ/mol
2. CC1(C)CC1(C)Br; ΔE 27 ± 2 kJ/mol   Ea = 350 ± 9 kJ/mol
3. C=C(C)C.C=CBr; ΔE 111 ± 2 kJ/mol   Ea = 442 ± 2 kJ/mol

* * *

**C=C/C=C\C(=O)CCl**
1. ClCC1=CC=CCO1; ΔE -8 ± 2 kJ/mol   Ea = 101 ± 2 kJ/mol
2. C=C=C/C=C(\O)CCl; ΔE 79 ± 2 kJ/mol   Ea = 172 ± 2 kJ/mol
3. O=C(CCl)C1C=CC1; ΔE 50 ± 2 kJ/mol   Ea = 185 ± 2 kJ/mol
4. CC1C=C/C(=C\Cl)O1; ΔE -13 ± 2 kJ/mol   Ea = 266 ± 2 kJ/mol

* * *

**C=NC=C=C(C)C#N**
1. C=C(C#N)C1=CN1C; ΔE 162 ± 2 kJ/mol   Ea = 261 ± 3 kJ/mol
2. C#CC(C)(C#N)N=C; ΔE 32 ± 2 kJ/mol   Ea = 273 ± 9 kJ/mol
3. C=N/C=C\C(=C)C#N; ΔE -59 ± 2 kJ/mol   Ea = 286 ± 2 kJ/mol
4. C=NC#CC(C)=C=N; ΔE 107 ± 2 kJ/mol   Ea = 323 ± 2 kJ/mol

* * *

**ClC[C@@H]1CON[C@H]1Cl**
1. Cl.ClCC1C=NOC1; ΔE 21 ± 2 kJ/mol   Ea = 122 ± 2 kJ/mol
2. N=CCl.O=CCCCl; ΔE -65 ± 2 kJ/mol   Ea = 273 ± 2 kJ/mol
3. C=C1CONC1Cl.Cl; ΔE 81 ± 2 kJ/mol   Ea = 277 ± 2 kJ/mol
4. ClC[C@H]1NOC[C@@H]1Cl; ΔE 3 ± 2 kJ/mol   Ea = 324 ± 2 kJ/mol

* * *

**C=C/C=C(\C(N)=O)C(=O)COC**
1. COCC(=O)C1=C(N)OCC=C1; ΔE 2 ± 4 kJ/mol   Ea = 127 ± 4 kJ/mol
2. COCC(=O)C1=CC(C)NC1=O; ΔE -57 ± 4 kJ/mol   Ea = 309 ± 4 kJ/mol
3. C=C/C=C/C(=O)COC.N=C=O; ΔE 68 ± 4 kJ/mol   Ea = 316 ± 4 kJ/mol
4. COCC(=O)C1=CCCOC1=N; ΔE 29 ± 4 kJ/mol   Ea = 344 ± 4 kJ/mol